Computed reactions and barriers (gas phase, electronic energies; reactants and products apart; closed-shell steps only; from a machine-learned potential)

C=C(C(C)OC)[CH:1]([OH:2])[OH:3]>>C=C(C(C)OC)[CH:1]=[O:2].[OH2:3]
broken C1–O3, O2–H4; formed O3–H4
Ea = 42.6 ± 0.4 kcal/mol   ΔE +7.5 ± 0.4 kcal/mol

C[CH:2](C(C(O)O)=[CH2:1])[O:3][CH3:4]>>C/[CH:2]=C(\C(O)O)[CH3:1].[O:3]=[CH2:4]
broken C2–O3, C4–H5; formed C1–H5
Ea = 46.8 ± 0.4 kcal/mol   ΔE +12.6 ± 0.4 kcal/mol

C=C(C(O)O)[CH:1]([CH3:2])[O:3]C>>C=C(C(O)O)[CH:1]=[CH2:2].C[OH:3]
broken C1–O3, C2–H4; formed O3–H4
Ea = 64.4 ± 0.4 kcal/mol   ΔE +17.9 ± 0.4 kcal/mol

COC(C)[C:2](C(O)[OH:3])=[CH2:1]>>CO[C@H](C)[C@@:2]1([CH3:1])[C@H](O)[O:3]1
broken O3–H4; formed C1–H4, C2–O3
Ea = 65.3 ± 0.4 kcal/mol   ΔE +10.2 ± 0.4 kcal/mol

C=[C:1](C(C)OC)[CH:2](O)[OH:3]>>C=[CH:1]C(C)OC.O[CH:2]=[O:3]
broken C1–C2, O3–H4; formed C1–H4
Ea = 83.1 ± 0.4 kcal/mol   ΔE +3.2 ± 0.4 kcal/mol

C[N:1](/N=C\O)C(N)[SH:2]>>C[NH+:1](/N=C\O)C(N)[S-:2]
broken S2–H3; formed N1–H3
Ea = 27.4 ± 0.6 kcal/mol   ΔE +11.2 ± 0.6 kcal/mol

CN(/N=C\O)[CH:1]([NH2:2])[SH:3]>>CN(/N=C\O)[CH:1]=[NH:2].[SH2:3]
broken C1–S3, N2–H4; formed S3–H4
Ea = 29.6 ± 0.6 kcal/mol   ΔE +11.3 ± 0.6 kcal/mol

CN(/N=C\O)C([NH2:1])[SH:2]>>CN(/N=C\O)C([NH3+:1])[S-:2]
broken S2–H3; formed N1–H3
Ea = 30.0 ± 0.6 kcal/mol   ΔE +15.9 ± 0.6 kcal/mol

C[N:1](/N=[CH:2]\O)[CH:3](S)[NH2:4]>>C/[N:1]=N/[CH2:2]O.S[CH:3]=[NH:4]
broken N1–C3, N4–H5; formed C2–H5
Ea = 55.5 ± 0.6 kcal/mol   ΔE +23.9 ± 0.6 kcal/mol

NC(S)[N:2](/N=C\[OH:3])[CH3:1]>>NC(S)/[N:2]=N/C=[O:3].[CH4:1]
broken C1–N2, O3–H4; formed C1–H4
Ea = 72.3 ± 0.6 kcal/mol   ΔE +17.1 ± 0.6 kcal/mol

C=C1C(=O)[C@@]2(C)C[O:3][C@H:2]2[CH2:1]1>>C=C1C(=O)C(C)(C[OH:3])[CH:2]=[CH:1]1
broken C1–H4, C2–O3; formed O3–H4
Ea = 58.4 ± 0.4 kcal/mol   ΔE -13.0 ± 0.4 kcal/mol

C=C1C[C@@H:1]2[O:2][CH2:3][C@:4]2(C)C1=O>>C=C(C[CH:1]=[O:2])C(=O)[C:4](C)=[CH2:3]
broken C1–C4, O2–C3
Ea = 63.6 ± 0.4 kcal/mol   ΔE -0.5 ± 0.4 kcal/mol

C[C@@]12C(=O)[C:2](=[CH2:1])C[C@@H]1O[CH2:3]2>>C[C@@]12C(=O)[C@@:2]3([CH3:1])C[C@@H]1O[C@@H:3]23
broken C3–H4; formed C1–H4, C2–C3
Ea = 72.4 ± 2.1 kcal/mol   ΔE +17.4 ± 0.4 kcal/mol

C=C1C[C@@H]2O[CH2:1][C@:2]2(C)[C:3]1=O>>C=C(CC1O[CH:1]=[C:2]1C)[CH:3]=O
broken C1–H4, C2–C3; formed C3–H4
Ea = 76.6 ± 0.4 kcal/mol   ΔE +24.9 ± 0.4 kcal/mol

CCN1CC1[SH:1].O=C(F)[CH:3]=[NH:2]>>CCN1C[C@H]1[S:1][C@@H:3](C(=O)F)[NH2:2]
broken S1–H4; formed S1–C3, H4–N2
Ea = 26.1 ± 2.2 kcal/mol   ΔE -21.4 ± 0.8 kcal/mol

CCN1C[CH:1]1S.FC(C=[NH:2])=[O:3]>>CCN1C[C:1]1(S)[NH:2]/C=C(/F)[OH:3]
broken C1–H4; formed C1–N2, H4–O3
Ea = 62.8 ± 0.8 kcal/mol   ΔE -0.1 ± 0.8 kcal/mol

C[CH2:1]N1CC1S.FC(C=[NH:2])=[O:3]>>C[C@H:1](N1C[C@H]1S)[NH:2]/C=C(/F)[OH:3]
broken C1–H4; formed C1–N2, H4–O3
Ea = 69.5 ± 2.1 kcal/mol   ΔE -2.1 ± 0.8 kcal/mol

C/[CH:1]=[C:2](\Cl)C(F)[CH:3]=C=[NH:4]>>C[CH2:1][C@:2]1(Cl)[C@H](F)[C@H:3]1C#[N:4]
broken N4–H5; formed C1–H5, C2–C3
Ea = 51.1 ± 0.7 kcal/mol   ΔE -12.8 ± 0.6 kcal/mol

C/C=C(\Cl)[CH:1](C=[C:3]=N)[F:2]>>C/C=C(Cl)/[CH:1]=C\[C:3](=N)[F:2]
broken C1–F2; formed F2–C3
Ea = 51.2 ± 0.6 kcal/mol   ΔE -16.2 ± 0.6 kcal/mol

CNC(O)(SN)C(=[O:1])[SH:2]>>CNC(O)(SN)C([OH:1])=[S:2]
broken S2–H3; formed O1–H3
Ea = 33.8 ± 0.6 kcal/mol   ΔE +2.2 ± 0.6 kcal/mol

C[NH:1][C:2](SN)(C(=O)S)[OH:3]>>C[NH2:1].NS[C:2](C(=O)S)=[O:3]
broken N1–C2, O3–H4; formed N1–H4
Ea = 38.0 ± 0.6 kcal/mol   ΔE +9.2 ± 0.6 kcal/mol